Computed reactions, easiest found (gas phase, electronic energies; reactants and products apart; closed-shell steps only; machine-learned potential)

Reactions of COc1ccc(C(C=O)/C=C\S(C)(=O)=O)cc1
→ COc1ccc(C(/C=C\S(C)(=O)=O)=C/O)cc1: ΔE = 21 ± 5 kJ/mol; barrier 164 ± 5 kJ/mol
→ COc1ccc(OS(C)(=O)=C/C=C/C=O)cc1: ΔE = 171 ± 5 kJ/mol; barrier 368 ± 5 kJ/mol  ([1,5] shift of a group)

Reactions of N[C@]1(/N=C/O)CO[C@H]1S
→ NC(C=S)(CO)/N=C/O: ΔE = -40 ± 3 kJ/mol; barrier 153 ± 3 kJ/mol
→ N[C@]1(NC=O)CO[C@H]1S: ΔE = -47 ± 3 kJ/mol; barrier 162 ± 3 kJ/mol  ([1,3] hydrogen shift)
→ N/C(COC=S)=N/CO: ΔE = -33 ± 3 kJ/mol; barrier 174 ± 3 kJ/mol
→ N[C-](COC=S)/[NH+]=C/O: ΔE = 143 ± 3 kJ/mol; barrier 205 ± 3 kJ/mol
→ C=O.NC(=C/S)/N=C/O: ΔE = 33 ± 3 kJ/mol; barrier 237 ± 9 kJ/mol  (retro-[2+2] cycloaddition)
→ N=C1COC1S.N=CO: ΔE = 76 ± 3 kJ/mol; barrier 274 ± 3 kJ/mol

Reactions of CN.COCOCCF
→ CNCCOCOC.F: ΔE = -13 ± 3 kJ/mol; barrier 262 ± 3 kJ/mol
→ CNCOCCF.CO: ΔE = 8 ± 3 kJ/mol; barrier 317 ± 3 kJ/mol
→ CCOCOC.F.[CH]N: ΔE = 177 ± 3 kJ/mol; barrier 348 ± 3 kJ/mol  (loss of hydrogen fluoride)

Reactions of C=C[C@]1(C)CC[C@](C)(N)CO1
→ C=CC1(C)CC=C(C)CO1.N: ΔE = 64 ± 3 kJ/mol; barrier 309 ± 3 kJ/mol  (loss of ammonia)
→ C.C=CC1(C)CCC(=N)CO1: ΔE = 76 ± 3 kJ/mol; barrier 378 ± 9 kJ/mol  (loss of methane)
→ C=CC(C)(CC)OCC(C)=N: ΔE = 60 ± 3 kJ/mol; barrier 427 ± 3 kJ/mol